Isomers by computed energy, kcal/mol (gas phase, no zero-point energy; best shapes found; machine-learned potential)

C1=NCOC1  0.0
COCC#N  2.0 ± 0.3
[C-]#[N+]COC  21.0 ± 0.3
C=N[C]OC  46.8 ± 0.4

C=C[C@H]1C[C@@]1(F)C=C  0.0
C=C=C(F)C/C=C/C  6.1 ± 0.6
C#C[C@]1(F)C[C@@H]1CC  13.4 ± 0.6
C=CC(C)CC#CF  22.5 ± 0.6
C[C@H]1CC2=C(F)C[C@@H]21  23.8 ± 0.6

CC(Cl)Cc1ccco1  0.0
CC(Cl)/C=C1/C=CCO1  14.3 ± 0.6
Cl[C@@H]1C[C@@]2(C=CCO2)C1  24.9 ± 0.6
C=C=CC(=O)CC(C)Cl  27.4 ± 0.6
C[C@]1(Cl)C[C@@]12C=CCO2  31.1 ± 0.6

ON1CCSN=C1CCl  0.0
C/C(=N\Cl)N(O)CC=S  31.0 ± 0.7
C=C1N(O)CCSN1Cl  38.1 ± 0.6

CC1(CC=O)C=CCC1  0.0
C[C@]12CCC[C@H]1[C@H]2C=O  5.6 ± 0.4
CC1(/C=C/O)C=CCC1  8.3 ± 0.4
C[C@]12CC[C@@H]3[C@H](O)[C@H]1[C@@H]32  18.2 ± 0.4

C/C(S)=C/C(=O)C(C)(O)[SiH2]F  0.0
C/C(S)=C(\F)C(=O)C(C)[SiH2]O  14.6 ± 0.8
C/C(S)=C(\F)C(=O)C(C)(O)[SiH3]  58.1 ± 0.8
CC(=S)/C(F)=C(\O)C(C)(O)[SiH3]  60.7 ± 0.8

C=C/C=C(\CC)N=C  0.0
C=NC1(CC)C=CC1  12.4 ± 0.6
CC[C@]12C=C[C@H]1CN2  19.6 ± 0.6
CC[C@]12C=C[C@H]1N2C  40.5 ± 0.6

BNC(C)(N)C(=C)C  0.0
BNC1(C)NC1(C)C  8.1 ± 0.6
[BH2-]=NC(C)([NH3+])C(=C)C  44.3 ± 0.6

C/N=C(/C=S)C(C)SC  0.0
C=[S+]C(C)/C(=C/[S-])NC  26.0 ± 0.8
C=[S+]C(C)/C(=C\[S-])NC  30.2 ± 2.1

C#CSN(S)COCS  0.0
C#CSN(CS)OCS  20.9 ± 0.6
SCN1OCSC[C]S1  23.9 ± 0.6
C#CS[NH+](C[S-])OCS  54.0 ± 0.6